Computed reactant, transition state and product (gas phase, no zero-point energy; from a machine-learned potential, ±0.02 eV)

C[O+](CF)C(C)(C)C → C=[O+]C(C)(C)C.CF (loss of fluoromethane)

Start (Å)
C 0.961 0.027 1.785
O 0.749 0.386 0.404
C 1.969 0.193 -0.397
F 1.339 -1.260 1.854
H 1.760 0.668 2.144
H 0.026 0.181 2.304
H 2.046 -0.847 -0.694
H 1.898 0.864 -1.241
H 2.796 0.474 0.244
C -0.584 0.604 -1.647
C -0.646 -0.020 -0.276
C -0.729 -1.524 -0.300
C -1.693 0.638 0.590
H 0.123 0.105 -2.305
H -0.366 1.668 -1.596
H -1.572 0.487 -2.090
H -1.657 -1.782 -0.809
H -0.761 -1.953 0.697
H 0.087 -1.973 -0.863
H -2.639 0.555 0.058
H -1.830 0.141 1.547
H -1.483 1.694 0.736

Saddle point (Å), 2.20 eV above the start
C 0.852 -0.191 1.655
O 0.634 0.429 0.458
C 2.474 -0.574 -0.485
F 1.688 -1.295 1.331
H 1.438 0.440 2.315
H -0.037 -0.601 2.121
H 2.934 -1.532 -0.307
H 1.772 -0.475 -1.295
H 2.950 0.317 -0.106
C -0.553 0.917 -1.537
C -0.705 0.241 -0.190
C -1.023 -1.235 -0.327
C -1.717 0.976 0.668
H 0.113 0.368 -2.203
H -0.183 1.933 -1.417
H -1.524 0.960 -2.025
H -1.973 -1.337 -0.847
H -1.127 -1.732 0.636
H -0.268 -1.760 -0.912
H -2.691 0.926 0.185
H -1.821 0.529 1.656
H -1.439 2.022 0.777

Product (Å), +0.18 eV from the start
C 0.801 0.044 1.538
O 0.151 0.878 0.906
C 3.294 -1.473 -0.823
F 2.095 -1.013 -0.234
H 1.685 0.407 2.050
H 0.494 -0.993 1.604
H 3.536 -2.430 -0.376
H 3.118 -1.572 -1.887
H 4.065 -0.738 -0.621
C -0.736 0.948 -1.308
C -1.138 0.534 0.087
C -1.449 -0.931 0.215
C -2.168 1.439 0.717
H 0.085 0.336 -1.674
H -0.453 1.997 -1.336
H -1.595 0.805 -1.961
H -2.339 -1.114 -0.385
H -1.687 -1.220 1.238
H -0.654 -1.558 -0.184
H -3.092 1.346 0.150
H -2.371 1.153 1.748
H -1.847 2.477 0.683

Changing bonds at start, saddle and product (Å; atoms numbered as listed): C1-F4 1.34, 1.42, 2.44; O2-C3 1.47, 2.30, 4.29; C3-F4 2.75, 2.11, 1.41